Loss of carbon monoxide, calculated (electronic energies, gas phase; closed-shell steps only)

(barrier; kcal/mol)
C=CB(C)C(=O)F | C=CB(C)F.[C-]#[O+] | 8 ± 1
CC(=C=O)C(C)PS | C[C@@H]1PS[C@H]1C.[C-]#[O+] | 48 ± 1
C=NC(CNC)OC=O | C=NC(O)CNC.[C-]#[O+] | 75 ± 1
C/N=C(/C)C(C)=C=O | C=N/C(C)=C/C.[C-]#[O+] | 60 ± 2
CC#CC(=C=O)CC | C=CC#CCC.[C-]#[O+] | 75 ± 1